Computed activation energies (gas phase, no zero-point energy)

CCCCCC(C)N=S

| product | barrier (kJ/mol) | kind |
|---|---|---|
| C/C=N/S.C=CCCC | 158 ± 9 |  |
| CCCCC/C(C)=N\S | 233 ± 9 | [1,3] hydrogen shift |

---

PC1CC(S)=NO1

| product | barrier (kJ/mol) | kind |
|---|---|---|
| PC1CC(=S)NO1 | 154 ± 2 | [1,3] hydrogen shift |
| O/N=C(/S)CC=P | 207 ± 2 |  |
| P.Sc1ccon1 | 251 ± 2 |  |
| O=N/C(S)=C\CP | 327 ± 2 |  |
| CC(P)ON=C=S | 341 ± 2 |  |
| P[C@]12C[C@@]1(S)NO2 | 382 ± 2 |  |

---

CN[C@](O)(F)[C@H](C)S

| product | barrier (kJ/mol) | kind |
|---|---|---|
| CN/C(O)=C(\C)S.F | 177 ± 2 | loss of hydrogen fluoride |
| CN/C(F)=C(/C)S.O | 260 ± 2 | loss of water |
| C/N=C(\F)C(C)S.O | 263 ± 2 | loss of water |
| C/N=C(/F)C(C)S.O | 272 ± 2 | loss of water |
| C=CC(O)(F)NC.S | 313 ± 2 | loss of hydrogen sulfide |
| CN[C@@]1(F)S[C@H]1C.O | 395 ± 2 | loss of water |